Loss of hydrogen fluoride, calculated (gas phase, electronic energies; products apart, ions in contact; closed-shell steps only; ±0.6 kcal/mol)

(barrier, reaction energy; kcal/mol)
- C=C(CC)C(O)(F)Br → C=C(CC)C(=O)Br.F: 42.6, -0.1
- CC(C)C(F)C(=N)O → CC(C)=CC(=N)O.F: 71.0, 11.4
- CC([O-])(F)CC#N → C/C([O-])=C\C#N.F: 4.4, -11.7
- CCCC(F)(CO)C(=O)CN → CCC/C(=C\O)C(=O)CN.F: 67.4, 7.3
- C[C@@H]1C=C[C@@H](F)[C@@H](C)C1 → CC1=CC=CC(C)C1.F: 60.6, 9.4
- COC1(F)NCCS1 → COC1=NCCS1.F: 28.7, 2.8
- N[C@@H]1[C@H](Cl)[C@@]1(C=O)OF → F.N/C=C(\Cl)C(=O)C=O: 6.9, -92.2
- CC/N=C(/CF)OCF → C=C(/N=C/C)OCF.F: 89.4, 14.6
- CNC/C(Br)=N/C(O)=C(/C)F → C=C=C(O)/N=C(\Br)CNC.F: 79.7, 30.9
- CC1=C(F)CC1(C)F → CC1=CC(F)=C1C.F: 67.1, 52.1